[R]C1CN1 with methylborane: calculated barriers against R (gas phase, electronic energies; relative to separate molecules; lowest routes found; from a machine-learned potential, ±0.5 kcal/mol)

R = hydroxymethyl: BC.OCC1CN1 → CBCNCCO

| R | barrier (kcal/mol) | reaction energy (kcal/mol) |
|---|---|---|
| chloromethyl | 34 | -36 |
| cyanomethyl | 32 | -36 |
| hydroxymethyl | 34 | -36 |
| carboxy | 39 | -35 |
| mercapto | 30 | -40 |